Calculated reactions, lowest barriers found (gas phase, no zero-point energy; from a machine-learned potential)

# CC(=S)/C(N)=N/C=O

| product | barrier (kJ/mol) | reaction energy (kJ/mol) | kind |
|---|---|---|---|
| CC(=S)C(=N)/N=C\O | 42 ± 2 | +35 ± 2 | [1,5] hydrogen shift |
| CN(C=O)C(N)=C=S | 394 ± 9 | +124 ± 2 | [1,3] shift of a group |